Calculated start, saddle point and product (gas phase, no zero-point energy; from a machine-learned potential, ±0.5 kcal/mol)

NC/N=C(/Br)C=O → OC1NCN=C1Br

Reactant (Å):
N -0.823 0.793 -0.867
C -0.983 0.704 0.571
N -0.297 -0.415 1.205
C 0.605 -1.032 0.607
Br 1.430 -2.549 1.442
C 1.277 -0.805 -0.726
O 2.024 0.124 -0.905
H -0.059 1.397 -1.132
H -1.667 1.134 -1.300
H -0.652 1.593 1.113
H -2.039 0.563 0.796
H 1.106 -1.587 -1.479

Transition state (Å), 27.5 kcal/mol above it:
N -0.369 0.615 -0.743
C -1.040 0.640 0.582
N -0.360 -0.331 1.420
C 0.499 -0.938 0.717
Br 1.590 -2.291 1.400
C 0.697 -0.498 -0.725
O 1.774 0.270 -0.965
H 0.695 1.155 -0.890
H -0.993 0.609 -1.541
H -0.965 1.629 1.025
H -2.088 0.366 0.487
H 0.482 -1.304 -1.440

Product (Å), at -12.9 kcal/mol:
N -0.491 0.647 -0.719
C -1.227 0.562 0.548
N -0.458 -0.311 1.427
C 0.467 -0.806 0.727
Br 1.718 -2.028 1.393
C 0.539 -0.365 -0.726
O 1.794 0.128 -1.111
H 1.863 1.011 -0.737
H -1.081 0.626 -1.534
H -1.325 1.538 1.022
H -2.224 0.133 0.430
H 0.348 -1.209 -1.394

Bond lengths, start to saddle to product (Å; atoms in order): N1–H8 1.01, 1.20, 2.38; N1–C6 2.64, 1.54, 1.44; O7–H8 2.45, 1.40, 0.96


C/N=C/C(C)C=N → C#N.C/C=C\NC (loss of hydrogen cyanide)

Reactant (Å):
C -1.158 -1.201 2.058
N -0.393 -0.817 0.887
C -0.360 0.419 0.600
C 0.373 0.929 -0.608
C 1.834 0.465 -0.626
C -0.288 0.492 -1.908
N -0.929 -0.580 -2.126
H -0.503 -1.725 2.752
H -1.941 -1.897 1.760
H -1.613 -0.345 2.567
H -0.891 1.156 1.216
H 0.351 2.019 -0.579
H 1.870 -0.622 -0.628
H 2.340 0.836 -1.517
H 2.366 0.830 0.250
H -0.136 1.171 -2.747
H -0.982 -1.129 -1.265

Transition state (Å), 34.8 kcal/mol above it:
C -1.381 -1.303 1.676
N -0.383 -0.747 0.776
C -0.194 0.562 0.725
C 0.536 1.089 -0.362
C 1.898 0.508 -0.711
C -0.420 0.419 -1.765
N -0.824 -0.721 -1.754
H -0.922 -2.023 2.350
H -2.150 -1.810 1.096
H -1.848 -0.514 2.265
H -0.795 1.199 1.368
H 0.515 2.174 -0.404
H 1.883 -0.576 -0.630
H 2.179 0.764 -1.733
H 2.664 0.900 -0.041
H -0.390 1.201 -2.518
H -0.427 -1.118 -0.251

Product (Å), at 6.8 kcal/mol:
C -1.267 -0.988 1.674
N -0.036 -0.402 1.176
C -0.065 0.893 0.697
C 0.760 1.422 -0.222
C 1.859 0.662 -0.904
C -1.132 -0.806 -1.978
N -1.459 -1.817 -2.428
H -1.040 -1.918 2.186
H -2.002 -1.191 0.891
H -1.712 -0.307 2.398
H -0.820 1.514 1.164
H 0.662 2.478 -0.424
H 1.601 -0.389 -1.059
H 2.082 1.086 -1.881
H 2.783 0.681 -0.322
H -0.820 0.124 -1.537
H 0.548 -1.036 0.655

Bond lengths, start to saddle to product (Å; atoms in order): C4–C6 1.52, 1.83, 3.41; N7–H17 1.02, 1.60, 3.76; N2–H17 2.25, 1.09, 1.01


CCC1=NCOCO1 → C=NC(=O)CC.C=O (retro-[4+2] cycloaddition)

Reactant (Å):
C 0.783 -0.778 2.291
C -0.301 -1.154 1.285
C -0.311 -0.232 0.110
N -1.319 0.476 -0.197
C -1.184 1.418 -1.277
O 0.160 1.645 -1.682
C 0.801 0.426 -1.808
O 0.877 -0.244 -0.557
H 1.769 -0.834 1.836
H 0.633 0.236 2.658
H 0.760 -1.455 3.143
H -1.289 -1.110 1.736
H -0.131 -2.170 0.923
H -1.559 2.384 -0.950
H -1.778 1.072 -2.128
H 0.268 -0.227 -2.509
H 1.820 0.600 -2.131

Transition state (Å), 35.6 kcal/mol above it:
C 0.740 -0.745 2.228
C -0.377 -1.238 1.309
C -0.410 -0.424 0.051
N -1.237 0.638 0.032
C -1.390 1.235 -1.132
O 0.373 1.853 -1.530
C 0.995 0.849 -1.931
O 0.404 -0.695 -0.870
H 1.705 -0.819 1.727
H 0.574 0.295 2.505
H 0.781 -1.342 3.136
H -1.342 -1.149 1.804
H -0.206 -2.278 1.037
H -1.869 2.202 -1.138
H -1.449 0.650 -2.049
H 0.678 0.305 -2.821
H 2.030 0.715 -1.617

Product (Å), at 19.9 kcal/mol:
C 0.404 -1.091 2.501
C -0.435 -1.395 1.260
C -0.142 -0.412 0.162
N -0.650 0.882 0.398
C -1.349 1.415 -0.518
O 0.370 2.043 -2.926
C 1.207 1.181 -2.811
O 0.554 -0.663 -0.800
H 1.466 -1.133 2.266
H 0.176 -0.099 2.884
H 0.199 -1.820 3.281
H -1.495 -1.335 1.510
H -0.217 -2.390 0.878
H -1.703 2.431 -0.386
H -1.604 0.898 -1.442
H 1.135 0.229 -3.353
H 2.083 1.309 -2.161

Changing bonds at start, saddle and product (Å; atoms numbered as listed): C5–O6 1.42, 1.91, 3.02; C7–O8 1.42, 1.97, 2.81